Calculated reactions, lowest barriers found (electronic energies, gas phase; relative to separate molecules; ±0.9 kcal/mol)

From CB/N=C(\F)Cl.O=NC1=CC1=O
- CB(/N=C(\F)Cl)O/N=C1\CC1=O: activation energy 0.8 kcal/mol, reaction energy -80.8 kcal/mol  (addition)